Isomers, calculated energies in kcal/mol (electronic energies, gas phase; best shapes found)

CC1CS/C1=N\O  0.0
CC(C#[N+][O-])CS  15.6 ± 0.5
CC1CS/C1=[NH+]\[O-]  16.2 ± 0.5
CC1=C(NO)SC1  18.8 ± 0.5
C=[S+]/C(=C/C)[N-]O  59.9 ± 2.1

---

CC(=O)C(=S)CCl  0.0
C=C(S)C(=O)CCl  2.0 ± 0.5
C=C(O)C(=S)CCl  4.7 ± 0.5
C=C(O)/C(S)=C\Cl  12.6 ± 0.5
O=C1CC1(S)CCl  25.2 ± 0.5